Fc1ccc(CS)cc1 with 7 partners: lowest computed barriers found (gas phase, electronic energies; relative to separate molecules; from a machine-learned potential, ±0.8 kcal/mol)

- vinyl alcohol → O[C@H]1C[C@@]2(CS)C=C[C@]1(F)C=C2 (barrier 36.6 kcal/mol, reaction energy 0.6 kcal/mol)
- dimethylborane → CB(C)[C@@]1(CS)C=C[C@H](F)C=C1 (barrier 41.5 kcal/mol, reaction energy 1.8 kcal/mol)
- phosphaethene → F[C@@]12C=C[C@@](CS)(C=C1)PC2 (barrier 18.1 kcal/mol, reaction energy -8.7 kcal/mol)
- hydrogen bromide → FC1=CC=C(CS)C(Br)C1 (barrier 37.7 kcal/mol, reaction energy 8.9 kcal/mol)
- 2-methoxybutadiene → CO/C(C)=C\CSCc1ccc(F)cc1 (barrier 42.6 kcal/mol, reaction energy -19.7 kcal/mol)
- methyl vinyl ether → COC(C)SCc1ccc(F)cc1 (barrier 36.8 kcal/mol, reaction energy -22.5 kcal/mol)
- formonitrile oxide → O/N=C\SCc1ccc(F)cc1 (barrier 14.3 kcal/mol, reaction energy -32.5 kcal/mol)